Calculated barriers (gas phase, electronic energies; closed-shell steps only; from a machine-learned potential, ±0.8 kcal/mol)

reaction, barrier (kcal/mol)
CON1B(N)[C@H](Cl)C(=O)[C@H]1C >> CC1=NB(N)C(Cl)C1=O.CO  62.7